Easiest calculated reactions found for C[Si](C)(Cl)CC(N)=O, by partner (electronic energies, gas phase; relative to separate molecules; products in contact; closed-shell steps only; machine-learned potential, ±3 kJ/mol)

barrier and reaction energy in kJ/mol
hydrogen cyanide → C=C(N)O/C=N\[Si](C)(C)Cl   113   24
hydrogen chloride → C[Si](C)(Cl)CC(=[NH2+])O.[Cl-]   14   5
N,N-dimethylvinylamine → CC(OC(=N)C[Si](C)(C)Cl)N(C)C   102   -7
silane → C[Si](C)(Cl)CC(N)O[SiH3]   148   -94
trimethylamine → CN(C)CC(N)(O)C[Si](C)(C)Cl   336   16